Isomers by computed energy, kcal/mol (gas phase, electronic energies; best shapes found)

isomer,energy
[CH2+]c1ccc(C(F)F)cc1,0.0
C=C1C=CC([C+](F)F)C=C1,37.4 ± 0.7
FC(F)[C+]1C=C[C@]23C[C@@H]2[C@H]13,48.9 ± 0.7
FC(F)C12C=C[C+](C=C1)C2,68.0 ± 0.7

isomer,energy
C=C/C(CCC)=N\C,0.0
C=N/C(=C\C)CCC,0.2 ± 0.6
CCCC1=NCC1C,0.3 ± 0.6

isomer,energy
CC1=CP(Br)NCN1,0.0
C=NP(Br)/C=C(/C)N,15.9 ± 0.6
CC1=CP(Br)[NH2+]C[N-]1,29.6 ± 0.6
CC1=CP(Br)[N-]C[NH2+]1,41.0 ± 0.6

isomer,energy
O=C=CB(CF)N=C=CO,0.0
O=C/C=N/B(C#CO)CF,15.5 ± 0.7
OC#CB(CF)N=C=CO,33.2 ± 0.7
O=C=C=[B-](CF)/N=C/C=[OH+],41.4 ± 2.1
[O-]C=C=[NH+]B(C#CO)CF,49.0 ± 0.7
OC1=C=[B-](CF)[N+]#CC1O,57.5 ± 0.7
OC#CN1B(CF)/C1=C\O,70.6 ± 0.7

isomer,energy
CC/C(C)=C/C=N,0.0
CC/C(C)=C\C=N,0.1 ± 0.5
CCC1(C)C=CN1,19.4 ± 0.5

isomer,energy
C[C@]12CC(=N)[C@H](CCO1)C2=O,0.0
C=COC1(C)CC(N)=CC1=O,5.2 ± 0.8
C=COC1(C)CC(=N)CC1=O,14.8 ± 0.8
C=COC(C)(C)C(=O)C=C=N,32.3 ± 0.8
C=CO[C@]12C[C@@H](N)[C@H](C1)C2=O,34.6 ± 0.8

isomer,energy
C=CCC(C)(N)F,0.0
C=CC(C)(F)CN,9.0 ± 0.5
C[C@]1(F)C[C@H]1CN,19.3 ± 0.5
CC1(F)C[C-]1C[NH3+],87.0 ± 0.5

isomer,energy
C=C=C(CC)C(=O)O,0.0
C#CC(CC)C(=O)O,5.5 ± 0.3
C#CC(O)(C=O)CC,28.0 ± 0.3
C#C[C@]1(CC)O[C@H]1O,43.5 ± 0.3
CCC1=C=COC1O,61.1 ± 0.3

isomer,energy
CC(C)=[N+]=C(C)Br,0.0
C[N+]#CC(C)(C)Br,7.8 ± 0.5
CC(C)(C)[N+]#CBr,15.4 ± 0.5
CC(C)C[N+]#CBr,21.5 ± 0.5
C[N+]1=C(Br)C1(C)C,34.2 ± 0.5

isomer,energy
CC1=NCCN=C1N(C)C,0.0
C=C1NCCN=C1N(C)C,5.2 ± 0.7
CC1=C(N(C)C)N=CCN1,9.6 ± 0.7
C=NC(=C)/C(=N\C)N(C)C,25.3 ± 0.7